Computed reactions, easiest found (gas phase, no zero-point energy; relative to separate molecules; ±0.6 kcal/mol)

reaction, barrier, reaction energy (kcal/mol)
C=CC(=O)CCN.C=P >> NCCC1=CCCPO1  11.8  -43.6
C=CC(=O)CCN.C=P >> C=PCCC(=O)CCN  21.0  -27.4
C=CC(=O)CCN.C=P >> C=C/C(=C/CN)OPC  23.3  -23.7
C=CC(=O)CCN.C=P >> C=C/C(=C\CN)OPC  23.7  -23.1
C=CC(=O)CCN.C=P >> C=C=C(CCN)OPC  34.8  -7.5
C=P.CC(=O)/C=C/NC(C)=O >> CPC(/C=N/C(C)=O)C(C)=O  19.3  -20.3
C=P.CC(=O)/C=C/NC(C)=O >> C=C(/C=C/NC(C)=O)OPC  24.9  -22.2
C=P.CC(=O)/C=C/NC(C)=O >> C=C(N/C=C/C(C)=O)OPC  27.1  -10.6
C=P.CC(=O)/C=C/NC(C)=O >> CPO/C(C)=N\C=C\C(C)=O  35.1  -16.5
C=CC(=O)CC=O.C=P >> O=CCC1=CCCPO1  13.2  -45.2
C=CC(=O)CC=O.C=P >> C=PCCC(=O)CC=O  22.5  -26.6
C=CC(=O)CC=O.C=P >> C=C=C(CC=O)OPC  34.7  -9.1
C=CC(=O)CBr.C=P >> BrCC1=CCCPO1  10.0  -47.1
C=CC(=O)CBr.C=P >> BrCC1=CCPCO1  14.0  -30.5
C=CC(=O)CBr.C=P >> C=C/C(=C\Br)OPC  21.2  -24.7
C=CC(=O)CBr.C=P >> C=PO/C(=C\C)CBr  27.6  -29.3
C=CC(=O)CBr.C=P >> C=PC(C)C(=O)CBr  31.2  -29.8
C=CC(=O)CBr.C=P >> C=C/C(=C\Br)OCP  32.2  -2.8
C=CC(=O)CF.C=P >> FCC1=CCPCO1  10.8  -29.7
C=CC(=O)CF.C=P >> FCC1=CCCPO1  12.9  -45.8
C=CC(=O)CF.C=P >> C=PO/C(=C\C)CF  32.8  -28.0
C=CC(=O)CF.C=P >> C=PC(C)C(=O)CF  32.9  -29.0
C=P.CC(=O)/C=C/C(C)=O >> CC(=O)C1C=C(C)OPC1  11.4  -44.2
C=P.CC(=O)/C=C/C(C)=O >> CC(=O)C1C=C(C)OCP1  16.0  -27.0
C=P.CC(=O)/C=C/C(C)=O >> C=PC(CC(C)=O)C(C)=O  20.0  -29.2
C=P.CC(=O)/C=C/C(C)=O >> C=PC(/C=C(/C)O)C(C)=O  29.2  -17.3
C=P.CC(=O)/C=C/C(C)=O >> CPOC(C)=C=CC(C)=O  32.5  -11.5
C=P.CC(=O)/C=C/C(C)=O >> CC(=O)/C=C/C1(C)CPO1  33.8  -25.5
C=CC(C)=O.C=P >> CC1=CCCPO1  12.1  -44.8
C=CC(C)=O.C=P >> C=CC(=C)OPC  23.4  -24.2
C=CC(C)=O.C=P >> C=PCCC(C)=O  24.7  -27.0
C#CCCC(=O)C=C.C=P >> C#CCCC1=CCPCO1  15.6  -28.0
C#CCCC(=O)C=C.C=P >> C#CC/C=C(\C=C)OCP  38.6  +0.6